Calculated reactions, lowest barriers found (electronic energies, gas phase; products apart; closed-shell steps only; machine-learned potential)

reaction, barrier, reaction energy (kcal/mol)
NC1=C(/C=N/S)CO1>>N=C1OC/C1=C/NS,12.8 ± 0.6,-5.9 ± 0.6
NC1=C(/C=N/S)CO1>>C=C(/C=N/S)C(N)=O,19.8 ± 0.6,-35.8 ± 0.6
CNC(C)(C)C(=O)OCO>>C=O.CNC(C)(C)C(=O)O,26.1 ± 0.7,17.2 ± 0.7
CNC(C)(C)C(=O)OCO>>C=[NH+]C(C)(C)C([O-])OCO,65.9 ± 0.7,59.1 ± 0.7
CNC(C)(C)C(=O)OCO>>CN1COC(=O)C1(C)C.O,87.0 ± 0.7,4.5 ± 0.7
Cc1ccc(C2C[CH+]CCC2)cc1>>Cc1ccc([C+]2CCCCC2)cc1,8.6 ± 0.5,-25.4 ± 0.5
Cc1ccc(C2C[CH+]CCC2)cc1>>Cc1ccc(C2CC[CH+]CC2)cc1,25.4 ± 0.5,7.2 ± 0.5
N[C@H]1CO[C@H]1CF>>C=O.N/C=C\CF,63.7 ± 2.1,8.1 ± 0.5
N[C@H]1CO[C@H]1CF>>C=CN.O=CCF,65.5 ± 0.5,5.8 ± 0.5
N[C@H]1CO[C@H]1CF>>C=C1OCC1N.F,68.9 ± 0.5,8.8 ± 0.5
N[C@H]1CO[C@H]1CF>>NC(/C=C/F)CO,71.1 ± 0.5,-8.8 ± 0.5
N[C@H]1CO[C@H]1CF>>N[C@H]1CO[C@@H](F)C1,73.1 ± 0.5,-26.9 ± 0.5
N[C@H]1CO[C@H]1CF>>[NH3+][C@H]1[CH-]O[C@H]1CF,76.6 ± 0.5,75.0 ± 0.5